Lowest calculated barriers found (gas phase, no zero-point energy; products apart; machine-learned potential, ±4 kJ/mol)

From C[C@@H]1CCCC=N[C@@H]1O

| product | reaction energy (kJ/mol) | barrier (kJ/mol) |
|---|---|---|
| CC(C=O)CCCC=N | +35 | 182 |
| CCCCC/C=N\C=O | +24 | 406 |

From Nc1ccc(C(CCC(=O)O)N=O)cc1

| product | reaction energy (kJ/mol) | barrier (kJ/mol) |
|---|---|---|
| Nc1ccc(C2=NOC(O)(O)CC2)cc1 | -49 | 164 |
| CCC(N=O)c1ccc(N)cc1.O=C=O | -20 | 325 |